Computed reactant, transition state and product (electronic energies, gas phase; ±0.6 kcal/mol)

COCO/C(C)=[NH+]\S → C/C=[NH+]/S.C=O.C=O

Start (Å)
C 1.159 -0.905 -1.003
C 0.201 -1.067 0.126
O -0.881 -0.400 0.255
N 0.456 -1.968 1.052
S -0.482 -2.221 2.472
H 2.003 -1.578 -0.890
H 0.659 -1.123 -1.946
H 1.529 0.118 -1.034
H 1.297 -2.516 0.946
H -1.393 -3.012 1.887
C -1.296 0.722 -0.675
O -1.337 1.867 0.015
C -0.069 2.488 0.237
H -0.596 0.721 -1.510
H -2.297 0.428 -0.960
H 0.456 2.626 -0.709
H -0.275 3.451 0.684
H 0.533 1.895 0.928

Saddle point (Å), 46.8 kcal/mol above the start
C 1.291 -0.781 -1.126
C 0.314 -0.603 0.011
O -1.035 -0.523 -0.420
N 0.396 -1.593 0.992
S -0.290 -1.295 2.516
H 2.312 -0.739 -0.752
H 1.115 -1.744 -1.599
H 1.171 -0.002 -1.877
H 1.247 -2.131 1.004
H -1.456 -1.928 2.317
C -1.449 0.670 -0.916
O -1.397 1.594 0.261
C -0.219 1.970 0.536
H -0.812 1.110 -1.686
H -2.492 0.608 -1.195
H 0.484 2.205 -0.261
H -0.036 2.281 1.558
H 0.525 0.426 0.517

Product (Å), 22.5 kcal/mol from the start
C 2.123 -1.929 -1.163
C 1.794 -1.020 -0.055
O -0.276 0.069 -1.281
N 0.998 -1.339 0.898
S 0.525 -0.258 2.166
H 3.200 -2.095 -1.189
H 1.599 -2.878 -1.095
H 1.850 -1.421 -2.087
H 0.568 -2.257 0.888
H -0.463 0.325 1.451
C -1.105 0.835 -1.724
O -1.905 1.693 0.959
C -2.606 2.290 1.746
H -0.813 1.784 -2.191
H -2.174 0.606 -1.675
H -3.300 3.071 1.412
H -2.570 2.074 2.821
H 2.220 -0.026 -0.009

Changing bonds at start, saddle and product (Å; atoms numbered as listed): C2–O3 1.28, 1.42, 2.64; C11–O12 1.34, 1.50, 2.93; C13–H18 1.09, 1.71, 5.63; C2–H18 3.09, 1.17, 1.08


OCC1(O)CCC(S)=CC1=S → OCC1(O)CCC(=S)C=C1S ([1,5] hydrogen shift)

Start (Å)
O 1.378 -0.646 -2.757
C 0.237 0.028 -2.268
C 0.337 0.224 -0.754
O 1.534 0.963 -0.472
C 0.489 -1.120 -0.062
C 0.491 -0.984 1.449
C -0.725 -0.238 1.904
S -1.215 -0.594 3.535
C -1.351 0.660 1.106
C -0.846 1.015 -0.193
S -1.446 2.317 -0.993
H 2.140 -0.147 -2.450
H 0.111 1.001 -2.746
H -0.628 -0.587 -2.509
H 1.361 1.879 -0.711
H -0.341 -1.759 -0.372
H 1.410 -1.582 -0.410
H 0.526 -1.966 1.924
H 1.377 -0.436 1.777
H -2.217 0.291 3.605
H -2.210 1.216 1.459

Saddle point (Å), 42.9 kcal/mol above the start
O 1.378 -0.278 -2.767
C 0.201 0.186 -2.150
C 0.339 0.142 -0.626
O 1.490 0.897 -0.270
C 0.533 -1.279 -0.106
C 0.408 -1.268 1.415
C -0.826 -0.509 1.788
S -1.008 0.514 3.125
C -1.752 -0.096 0.796
C -0.919 0.704 -0.006
S -1.117 2.339 0.416
H 2.100 0.225 -2.378
H -0.028 1.216 -2.447
H -0.614 -0.458 -2.478
H 1.191 1.792 -0.060
H -0.230 -1.922 -0.547
H 1.504 -1.648 -0.424
H 0.323 -2.287 1.801
H 1.275 -0.808 1.881
H -1.123 1.789 1.998
H -2.718 0.285 1.098

Product (Å), 1.9 kcal/mol from the start
O 1.233 -0.471 -2.705
C 0.142 0.141 -2.060
C 0.352 0.169 -0.544
O 1.579 0.867 -0.283
C 0.533 -1.245 -0.012
C 0.533 -1.279 1.508
C -0.742 -0.712 2.060
S -1.450 -1.272 3.422
C -1.302 0.413 1.339
C -0.792 0.860 0.170
S -1.359 2.335 -0.600
H 2.025 -0.039 -2.368
H -0.000 1.161 -2.431
H -0.748 -0.438 -2.306
H 1.403 1.812 -0.329
H -0.278 -1.863 -0.398
H 1.465 -1.640 -0.410
H 0.678 -2.286 1.888
H 1.356 -0.662 1.879
H -2.072 2.772 0.444
H -2.147 0.911 1.798

Changing bonds at start, saddle and product (Å; atoms numbered as listed): S8–H20 1.34, 1.71, 5.06; S11–H20 5.08, 1.68, 1.34


C=CC/C(=C/C)N=C → C=CC/C(C=C)=N/C ([1,5] hydrogen shift)

Start (Å)
C -0.353 -1.536 2.890
C -0.050 -1.581 1.594
C -0.911 -0.991 0.516
C -0.161 -0.001 -0.334
C -0.397 1.317 -0.290
C 0.360 2.391 -1.008
N 0.887 -0.590 -1.079
C 0.864 -0.457 -2.341
H -1.259 -1.057 3.239
H 0.295 -1.974 3.634
H 0.866 -2.058 1.267
H -1.778 -0.501 0.959
H -1.276 -1.795 -0.130
H -1.186 1.641 0.379
H 1.262 2.008 -1.479
H 0.651 3.177 -0.310
H -0.250 2.860 -1.781
H 0.065 0.072 -2.865
H 1.667 -0.887 -2.930

Saddle point (Å), 35.6 kcal/mol above the start
C -0.351 -1.395 2.890
C -0.127 -1.538 1.585
C -1.078 -1.092 0.514
C -0.410 -0.138 -0.448
C -0.433 1.241 -0.198
C 0.217 2.179 -1.032
N 0.484 -0.663 -1.274
C 1.065 0.111 -2.220
H -1.267 -0.949 3.258
H 0.370 -1.724 3.623
H 0.796 -1.985 1.235
H -1.948 -0.616 0.964
H -1.422 -1.955 -0.056
H -0.639 1.512 0.831
H 1.188 1.328 -1.568
H 0.573 3.087 -0.553
H -0.160 2.360 -2.030
H 0.433 0.548 -2.987
H 2.006 -0.274 -2.603

Product (Å), 0.7 kcal/mol from the start
C -0.466 -1.154 2.892
C -0.173 -1.493 1.639
C -0.986 -1.100 0.440
C -0.194 -0.179 -0.465
C -0.086 1.216 0.025
C -0.257 2.309 -0.722
N 0.327 -0.689 -1.513
C 1.178 0.100 -2.384
H -1.348 -0.570 3.122
H 0.159 -1.458 3.720
H 0.717 -2.077 1.433
H -1.902 -0.604 0.768
H -1.247 -1.980 -0.145
H 0.063 1.321 1.095
H 1.604 0.987 -1.914
H -0.225 3.293 -0.278
H -0.455 2.247 -1.783
H 0.606 0.412 -3.260
H 1.981 -0.543 -2.739

Bond lengths, start to saddle to product (Å; atoms in order): C6–H15 1.09, 1.40, 2.57; C8–H15 2.64, 1.39, 1.09